Calculated barriers for different R in [R]C1NC(=O)C1OC(F)(F)F (retro-[2+2] cycloaddition) (electronic energies, gas phase; products apart; closed-shell steps only; lowest routes found; machine-learned potential, ±0.9 kcal/mol)

R = 4-pyridyl: O=C1N[C@H](c2ccncc2)[C@H]1OC(F)(F)F → FC(F)(F)O/C=C/c1ccncc1.N=C=O

| R | barrier (kcal/mol) | reaction energy (kcal/mol) |
|---|---|---|
| 4-pyridyl | 52.8 | 6.2 |
| carboxy | 55.4 | 2.3 |
| H | 56.1 | 6.2 |
| cyclopropyl | 53.5 | 8.4 |
| hydroxy | 46.5 | 12.4 |